Calculated reactions, lowest barriers found (gas phase, electronic energies; reactants and products apart; ±0.8 kcal/mol)

Reactant: CC(=C=O)C(F)(F)F.CNC
Product: C/C(=C/O)C(F)(F)F.C=NC
Barrier: 29.0 kcal/mol
Reaction energy: 0.0 kcal/mol